Calculated reactions, lowest barriers found (gas phase, no zero-point energy; reactants and products apart; machine-learned potential)

reaction, barrier, reaction energy (kcal/mol)
C/C=[O+]/C(C)(C)C -> C/C=[O+]/CC(C)C | 33.3 ± 0.3 | +8.8 ± 0.3
CC(C)(C)C1CC[C+]1Cl -> C[C+](C)[C@]1(C)CC[C@H]1Cl | 8.0 ± 0.6 | -10.4 ± 0.6
CC(C)(C)C1CC[C+]1Cl -> C[C+](C)[C@H]1CC[C@]1(C)Cl | 33.8 ± 0.6 | -11.9 ± 0.6
CP/C=C(/C)S.SN1[C@H]2C[C@]21S -> CP[C@H](SN1[C@H]2C[C@]21S)[C@@H](C)S | 41.2 ± 1.0 | -22.1 ± 0.8
C[C@H]1CC(=N)[C@@](O)(C=O)S1 -> CC(CC#N)S/C(O)=C/O | 36.4 ± 0.7 | +7.3 ± 0.7
C[C@H]1CC(=N)[C@@](O)(C=O)S1 -> CC(S)CC(=N)C(=O)C=O | 54.0 ± 0.7 | +17.3 ± 0.7
C[C@H]1CC(=N)[C@@](O)(C=O)S1 -> CC(=S)C/C(N)=C(/O)C=O | 67.9 ± 2.1 | +5.4 ± 0.7
C[C@H]1CC(=N)[C@@](O)(C=O)S1 -> C=CCC(=N)C(O)(S)C=O | 71.5 ± 0.7 | +20.9 ± 0.7
C[C@H]1CC(=N)[C@@](O)(C=O)S1 -> C[C@H]1CC2=N[C@H](O)[C@@]2(O)S1 | 82.8 ± 0.7 | +24.2 ± 0.7
C=C1C(=S)C=CC1(C)O -> CC1(O)C=CC2=C1CS2 | 47.5 ± 0.6 | +24.2 ± 0.7
C=C1C(=S)C=CC1(C)O -> C=C=C(S)/C=C\C(C)=O | 62.0 ± 0.6 | +29.7 ± 0.6
C=C1C(=S)C=CC1(C)O -> C=C1C(=S)C[C@H]2O[C@@]12C | 69.2 ± 0.7 | +13.7 ± 0.6
C=C1C(=S)C=CC1(C)O -> C=C1C(S)=C[C@H]2O[C@@]12C | 81.3 ± 0.7 | +19.3 ± 0.6
C=C1C(=S)C=CC1(C)O -> C=C1C(C)=CC=C1SO | 82.3 ± 0.6 | +12.2 ± 0.6
C=C1C(=S)C=CC1(C)O -> C=CC(=S)/C=C\C(C)=O | 85.8 ± 0.6 | +13.2 ± 0.6
C=C1C(=S)C=CC1(C)O -> C=CC(=S)C(=C)C(C)=O | 87.8 ± 0.6 | +12.1 ± 0.6
C=C1C(=S)C=CC1(C)O -> C.C=C1C(=O)C=CC1=S | 89.4 ± 0.7 | +6.8 ± 0.6
N[C@H]1C[C@@H]1Cl.OC/N=N/C=S -> N[C@H]1C[C@@]1(Cl)N(CO)/N=C\S | 43.8 ± 0.9 | -21.9 ± 0.8